Computed reactions, easiest found (gas phase, electronic energies; products apart; closed-shell steps only)

CCCC(C)(N)C=S
→ C=S.CC/C=C(/C)N: reaction energy +25.6 ± 0.6 kcal/mol, activation energy 54.1 ± 0.6 kcal/mol
→ CCCC(C)([NH3+])[C-]=S: reaction energy +60.0 ± 0.6 kcal/mol, activation energy 61.6 ± 0.6 kcal/mol
→ C[C@]1(N)CCC[C@@H]1S: reaction energy -10.8 ± 0.6 kcal/mol, activation energy 65.0 ± 0.6 kcal/mol
→ C=C(N)CCC.C=S: reaction energy +26.4 ± 0.6 kcal/mol, activation energy 68.2 ± 0.6 kcal/mol
→ CC[CH-]C(C)([NH3+])C=S: reaction energy +60.8 ± 0.6 kcal/mol, activation energy 69.1 ± 0.6 kcal/mol


C=C1CCSC1CC
→ C=C.CC1=CSCC1: reaction energy +23.5 ± 0.6 kcal/mol, activation energy 59.0 ± 0.6 kcal/mol
→ CC/C=C(\C)CC=S: reaction energy +16.3 ± 0.6 kcal/mol, activation energy 71.7 ± 2.1 kcal/mol
→ C=CC(=C)C(S)CC: reaction energy +17.0 ± 0.6 kcal/mol, activation energy 76.7 ± 2.1 kcal/mol
→ C[C@H]1[C@@H]2SCC[C@]12C: reaction energy +5.4 ± 0.6 kcal/mol, activation energy 77.0 ± 2.1 kcal/mol
→ C1C[C@H]2CCS[C@@H]2C1: reaction energy -8.5 ± 0.6 kcal/mol, activation energy 105.2 ± 0.6 kcal/mol


CO/C(S)=C\C(O)(F)OO
→ CO.OOC(O)(F)C=C=S: reaction energy +19.2 ± 0.7 kcal/mol, activation energy 39.4 ± 0.7 kcal/mol
→ COC(=S)CC(O)(F)OO: reaction energy -19.2 ± 0.7 kcal/mol, activation energy 44.9 ± 0.7 kcal/mol
→ CO/C(S)=C\C(=O)OO.F: reaction energy -3.3 ± 0.7 kcal/mol, activation energy 46.0 ± 0.7 kcal/mol
→ CO/C(S)=C\C(=O)F.OO: reaction energy +6.9 ± 0.7 kcal/mol, activation energy 50.5 ± 0.7 kcal/mol
→ COC(=S)/C=C(/F)OO.O: reaction energy +11.2 ± 0.7 kcal/mol, activation energy 59.1 ± 0.7 kcal/mol


CSNC1NCO1
→ C=O.CSNC=N: reaction energy +1.3 ± 0.5 kcal/mol, activation energy 26.8 ± 0.5 kcal/mol
→ C=N.CSNC=O: reaction energy -7.7 ± 0.5 kcal/mol, activation energy 42.3 ± 0.5 kcal/mol